Easiest reactions found, calculated (gas phase, electronic energies; products apart; closed-shell steps only; from a machine-learned potential)

CC[C@]1(C=O)CC[C@@H]1F
→ CCC(=C=O)C(F)CC: ΔE -5 ± 1 kcal/mol; barrier 58 ± 2 kcal/mol
→ C=CC(F)/C(=C\O)CC: ΔE 6 ± 1 kcal/mol; barrier 60 ± 2 kcal/mol
→ CCC1(C=O)C=CC1.F: ΔE 18 ± 1 kcal/mol; barrier 66 ± 1 kcal/mol


C=CN1CCC1=O
→ C=C.C=CN=C=O: ΔE 19 ± 1 kcal/mol; barrier 58 ± 1 kcal/mol
→ C/C=N\CC=C=O: ΔE 19 ± 1 kcal/mol; barrier 71 ± 1 kcal/mol
→ C/C=N/CC=C=O: ΔE 15 ± 1 kcal/mol; barrier 77 ± 1 kcal/mol
→ C=CNCC=C=O: ΔE 19 ± 1 kcal/mol; barrier 85 ± 1 kcal/mol
→ C=CN1CC=C1O: ΔE 35 ± 1 kcal/mol; barrier 91 ± 1 kcal/mol